Isomers, calculated energies in kcal/mol (gas phase, no zero-point energy; best shapes found; machine-learned potential, ±0.6 kcal/mol)

| isomer | energy |
|---|---|
| CC(=N)C(=O)OCC=N | 0 |
| CC1=N[C@]2(N)CO[C@H]1O2 | 3 |
| CC(=N)C1OCC(=N)O1 | 4 |
| C=C(N)C1OCC(=N)O1 | 7 |
| CC(=N)C(O)OCC#N | 8 |
| CC(=N)C1OC=C(N)O1 | 18 |
| CC1=COCC(=O)NN1 | 23 |

| isomer | energy |
|---|---|
| C=C/N=C(\CC)ONSN | 0 |
| C[C@H]1N=C(ONSN)[C@@H]1C | 3 |
| C=C/C(=N\CC)ONSN | 4 |
| C/C=C(/N=C/C)ONSN | 9 |

| isomer | energy |
|---|---|
| C/C(S)=C\C=C=CO | 0 |
| CC(=S)C1C=C1CO | 16 |
| C/C(S)=C1C=C\1CO | 23 |

| isomer | energy |
|---|---|
| C[C@]1(O)CC[C@](S)(C#N)O1 | 0 |
| CC(=O)CCC(O)(S)C#N | 3 |
| C/C(O)=C/CC(O)(S)C#N | 12 |
| C=C(O)CCC(O)(S)C#N | 18 |